Loss of acetylene: 7 computed examples (gas phase, electronic energies; products apart; closed-shell steps only; machine-learned potential, ±0.6 kcal/mol)

(barrier, reaction energy; kcal/mol)
C#CC(F)(CBr)OC(C)(C)C>>C#C.CC(C)(C)O/C(F)=C/Br  91.6  28.9
C=CSC(=S)CCl>>C#C.S=C(S)CCl  61.4  39.0
C=COC#CN(N)CSCN>>C#C.NCSCN(N)C=C=O  45.3  1.3
C=CSC(=S)Br>>C#C.S=C(S)Br  58.1  36.9
C=CP(C=O)C(=C)N>>C#C.C/C(N)=P/C=O  62.3  27.5
C=CO[SiH](CC)CC>>C#C.CC[SiH](O)CC  83.2  30.3
C#CN(C#CC(C)C)C=C>>C#C.C=C=NC#CC(C)C  61.9  21.8